Computed reactions, easiest found (electronic energies, gas phase; products apart; closed-shell steps only; machine-learned potential)

reactant: COC(O)(C=O)SC
product: COC(=O)C=O.CS
reaction energy: +4.3 ± 0.6 kcal/mol
barrier: 35.0 ± 0.6 kcal/mol

reactant: COC(O)(C=O)SC
product: CO.CSC(=O)C=O
reaction energy: +7.5 ± 0.6 kcal/mol
barrier: 48.2 ± 0.6 kcal/mol

reactant: COC(O)(C=O)SC
product: C=S.CO/C(O)=C\O
reaction energy: +39.8 ± 0.6 kcal/mol
barrier: 49.3 ± 0.6 kcal/mol

reactant: COC(O)(C=O)SC
product: COC(=O)SC.[C-]#[O+].[H][H]
reaction energy: +6.3 ± 0.6 kcal/mol
barrier: 63.4 ± 0.7 kcal/mol

reactant: COC(O)(C=O)SC
product: C.CSC(=O)O.[C-]#[O+]
reaction energy: -19.6 ± 0.6 kcal/mol
barrier: 74.5 ± 0.6 kcal/mol

---

reactant: CS[C@@]1(C)C[C@@H]1C=S
product: C=C(C/C=C\S)SC
reaction energy: -3.1 ± 0.6 kcal/mol
barrier: 25.0 ± 0.6 kcal/mol

reactant: CS[C@@]1(C)C[C@@H]1C=S
product: CSC(C)(C)C=C=S
reaction energy: -4.6 ± 0.6 kcal/mol
barrier: 53.5 ± 2.1 kcal/mol

reactant: CS[C@@]1(C)C[C@@H]1C=S
product: C=C(CCC=S)SC
reaction energy: -4.0 ± 0.6 kcal/mol
barrier: 56.8 ± 0.6 kcal/mol

reactant: CS[C@@]1(C)C[C@@H]1C=S
product: CSC1(C)C/C1=C\S
reaction energy: +12.4 ± 0.6 kcal/mol
barrier: 65.3 ± 0.6 kcal/mol

reactant: CS[C@@]1(C)C[C@@H]1C=S
product: CS/C=C/CC(C)=S
reaction energy: -7.8 ± 0.6 kcal/mol
barrier: 70.2 ± 0.8 kcal/mol

reactant: CS[C@@]1(C)C[C@@H]1C=S
product: C=C1CC1C=S.CS
reaction energy: +36.1 ± 0.6 kcal/mol
barrier: 85.0 ± 0.6 kcal/mol

---

reactant: C=C(Cl)CC(O)Br
product: Br.C=C(Cl)CC=O
reaction energy: +14.1 ± 0.5 kcal/mol
barrier: 32.2 ± 0.5 kcal/mol

reactant: C=C(Cl)CC(O)Br
product: C=C(C)Cl.O=CBr
reaction energy: +11.8 ± 0.5 kcal/mol
barrier: 40.5 ± 0.5 kcal/mol

reactant: C=C(Cl)CC(O)Br
product: Br.C=C(Cl)/C=C/O
reaction energy: +17.5 ± 0.5 kcal/mol
barrier: 42.9 ± 0.5 kcal/mol

reactant: C=C(Cl)CC(O)Br
product: O[C@@H]1C[C@@]1(Cl)CBr
reaction energy: +12.7 ± 0.5 kcal/mol
barrier: 52.6 ± 0.6 kcal/mol

reactant: C=C(Cl)CC(O)Br
product: C=C=CC(O)Br.Cl
reaction energy: +30.9 ± 0.5 kcal/mol
barrier: 76.2 ± 0.5 kcal/mol

---

reactant: CC(C)NC(C)CCCO
product: C=CCC(C)NC(C)C.O
reaction energy: +9.9 ± 0.7 kcal/mol
barrier: 73.6 ± 0.7 kcal/mol

reactant: CC(C)NC(C)CCCO
product: C.CC(C)/N=C\CCCO
reaction energy: +14.6 ± 0.7 kcal/mol
barrier: 84.8 ± 2.1 kcal/mol

reactant: CC(C)NC(C)CCCO
product: C=O.CCC(C)NC(C)C
reaction energy: +17.6 ± 0.7 kcal/mol
barrier: 92.7 ± 0.7 kcal/mol